Calculated reactions (electronic energies, gas phase; relative to separate molecules; ±0.02 eV)

C#CC/C=C\C.C=COC
→ C#CC[C@@H](C=C)[C@H](C)OC: barrier 1.61 eV